Calculated reactions, lowest barriers found (gas phase, electronic energies; relative to separate molecules; products apart, ions in contact; closed-shell steps only; from a machine-learned potential)

# N[SiH]1CC=C(F)C1
→ C=C(F)CC[Si-]=[NH2+]: activation energy 261 ± 2 kJ/mol; ΔE = 134 ± 2 kJ/mol
→ [NH3+][SiH]1[CH-]C(F)=CC1: activation energy 262 ± 2 kJ/mol; ΔE = 213 ± 2 kJ/mol  ([1,3] hydrogen shift)
→ C=C(F)CC[SiH]=N: activation energy 300 ± 2 kJ/mol; ΔE = 190 ± 2 kJ/mol
→ C/C=C(/F)C[SiH]=N: activation energy 333 ± 2 kJ/mol; ΔE = 186 ± 2 kJ/mol
→ C/C(F)=C\C[SiH]=N: activation energy 336 ± 2 kJ/mol; ΔE = 183 ± 2 kJ/mol
→ C=CC(F)C[SiH]=N: activation energy 364 ± 2 kJ/mol; ΔE = 195 ± 2 kJ/mol
→ F.N[SiH]1C=C=CC1: activation energy 385 ± 2 kJ/mol; ΔE = 259 ± 2 kJ/mol  (loss of hydrogen fluoride)

# CC1=C(S)CC2=C(C2)O1
→ CC1=[O+]C2=C(C2)CC1[S-]: activation energy 188 ± 3 kJ/mol; ΔE = 181 ± 3 kJ/mol  ([1,2] hydrogen shift)
→ C=C1CC1=O.CC#CS: activation energy 232 ± 3 kJ/mol; ΔE = 113 ± 3 kJ/mol  (retro-[4+2] cycloaddition)
→ CC1=C([S-])CC2CC2=[O+]1: activation energy 279 ± 3 kJ/mol; ΔE = 14 ± 9 kJ/mol  ([1,4] hydrogen shift)

# C[C@@H](OF)[C@@]1(CF)NN1F
→ CC(OF)C1(CF)N=N1.F: activation energy 155 ± 3 kJ/mol; ΔE = -135 ± 3 kJ/mol  (loss of hydrogen fluoride)
→ CC(=O)C1(CF)NN1F.F: activation energy 179 ± 3 kJ/mol; ΔE = -316 ± 3 kJ/mol  (loss of hydrogen fluoride)
→ F.F.FCC1(C2CO2)N=N1: activation energy 219 ± 3 kJ/mol; ΔE = -337 ± 3 kJ/mol
→ C[C@@H](F)O[C@@]1(CF)NN1F: activation energy 256 ± 3 kJ/mol; ΔE = -318 ± 3 kJ/mol

# CC/N=C(\N)OC(C)=N
→ CC#N.CCNC(N)=O: activation energy 72 ± 3 kJ/mol; ΔE = -57 ± 3 kJ/mol
→ C=C=N.CCNC(N)=O: activation energy 173 ± 3 kJ/mol; ΔE = 59 ± 3 kJ/mol
→ C=C(N)O/C(N)=N/CC: activation energy 291 ± 3 kJ/mol; ΔE = 40 ± 3 kJ/mol  ([1,3] hydrogen shift)

# N=NC1OCO1.O=C1CNO1
→ O=C(CNO)/N=N/C1OCO1: activation energy 240 ± 3 kJ/mol; ΔE = -54 ± 3 kJ/mol

# C=C=C1CCC(C)C1
→ C=C1[C@H]2C[C@@H](C)C[C@@H]12: activation energy 309 ± 2 kJ/mol; ΔE = 34 ± 1 kJ/mol
→ C=CC(=C)C/C=C/C: activation energy 338 ± 8 kJ/mol; ΔE = 11 ± 1 kJ/mol

# C=C/C(=C/C)CC(O)O
→ C=CC(=C)CC.O=CO: activation energy 177 ± 2 kJ/mol; ΔE = 12 ± 2 kJ/mol  (loss of formic acid)
→ C=C/C(=C/C)CC=O.O: activation energy 206 ± 2 kJ/mol; ΔE = 47 ± 2 kJ/mol  (loss of water)
→ C/C=C1\C[C@@H](O)O[C@@H]1C: activation energy 247 ± 2 kJ/mol; ΔE = -38 ± 2 kJ/mol
→ C=CC(=C/C)/C=C/O.O: activation energy 298 ± 2 kJ/mol; ΔE = 79 ± 2 kJ/mol  (loss of water)
→ C=C[C@@H]1C[C@H](O)O[C@@H]1C: activation energy 323 ± 2 kJ/mol; ΔE = -21 ± 2 kJ/mol

# COC(C)=C=C1CC1S
→ COC(C)C#CCC=S: activation energy 139 ± 3 kJ/mol; ΔE = -50 ± 3 kJ/mol
→ C=C(C=S)/C=C(/C)OC: activation energy 197 ± 3 kJ/mol; ΔE = -142 ± 3 kJ/mol
→ COC(C)=C=CCC=S: activation energy 207 ± 9 kJ/mol; ΔE = -66 ± 3 kJ/mol
→ C=C(C#CCCS)OC: activation energy 242 ± 3 kJ/mol; ΔE = -67 ± 3 kJ/mol
→ COC(C)=C=C(C)C=S: activation energy 248 ± 3 kJ/mol; ΔE = -102 ± 3 kJ/mol
→ C=C(C#CC(C)S)OC: activation energy 251 ± 3 kJ/mol; ΔE = -65 ± 3 kJ/mol

# C=CC(=O)OC(C)(C)N
→ C=CC(=O)O.CC(C)=N: activation energy 79 ± 3 kJ/mol; ΔE = 63 ± 3 kJ/mol
→ C=C(C)N.C=CC(=O)O: activation energy 130 ± 3 kJ/mol; ΔE = 79 ± 3 kJ/mol
→ C=C=C(O)OC(C)(C)N: activation energy 316 ± 3 kJ/mol; ΔE = 188 ± 3 kJ/mol  ([1,3] hydrogen shift)

# CPOC#CO
→ C=P.O=C=CO: activation energy 145 ± 2 kJ/mol; ΔE = 32 ± 2 kJ/mol
→ CPC(O)=C=O: activation energy 171 ± 2 kJ/mol; ΔE = -127 ± 2 kJ/mol  ([1,3] shift of a group)

# N#C/N=C(\Cl)Br.S=C1CCNS1
→ N=C(/N=C(\Cl)Br)SC1=CCNS1: activation energy 124 ± 4 kJ/mol; ΔE = -28 ± 4 kJ/mol  (addition)
→ S=C1CCNSC(Cl)(Br)N=C=N1: activation energy 156 ± 4 kJ/mol; ΔE = -28 ± 4 kJ/mol
→ Cl[C@@]1(Br)N=C=NS[C@@]12CCNS2: activation energy 174 ± 4 kJ/mol; ΔE = 71 ± 4 kJ/mol  ([4+2] cycloaddition)
→ Cl/C(Br)=N\C=N\SC1=CCNS1: activation energy 185 ± 4 kJ/mol; ΔE = 23 ± 4 kJ/mol  (addition)
→ S=C1CCNC(/N=C(\Cl)Br)=NS1: activation energy 206 ± 4 kJ/mol; ΔE = -87 ± 4 kJ/mol

# CC(Cl)=C=S.NOC/C=C/S
→ C/C(Cl)=C\SC(S)/C=C/ON: activation energy 99 ± 3 kJ/mol; ΔE = -125 ± 3 kJ/mol  (addition)
→ C/C(Cl)=C\[S-].NO/C=C\C=[SH+]: activation energy 102 ± 9 kJ/mol; ΔE = 55 ± 9 kJ/mol  (hydrogen transfer between molecules)
→ C[C@@H](Cl)C(=S)[C@@H](C=S)CON: activation energy 105 ± 3 kJ/mol; ΔE = -135 ± 3 kJ/mol  (addition)